[1,4] shift of a group: 4 computed examples (gas phase, no zero-point energy; closed-shell steps only; from a machine-learned potential, ±0.03 eV)

(reaction energy, barrier; eV)
CP(C)SSC#CO>>CP(C)C(O)=C=S=S  +0.36  2.07
CC1=COC(S)=NS1>>CC1=C[S+]1/N=C(\[O-])S  +1.44  2.48
C/[O+]=C(/Cc1cccs1)O[B-](F)(F)F>>CC1(CC(=O)O[B-](F)(F)F)C=CC=[S+]1  +1.02  3.03
CNCC#COC(C)(C)C>>CNC/C(C)=[C-]/[O+]=C(C)C  +1.58  3.79